Computed reactant, transition state and product (gas phase, electronic energies; ±0.6 kcal/mol)

CN1NC(N)N(N)C1=O → CN(NC=[NH2+])/C([O-])=N/N (ring opening)

Reactant (Å):
C 1.283 0.565 -2.080
N 0.472 0.128 -0.977
N -0.907 0.511 -0.989
C -1.364 0.004 0.303
N -1.779 -1.363 0.196
N -0.169 0.251 1.135
N -0.129 -0.363 2.403
C 0.942 0.096 0.317
O 2.080 -0.111 0.684
H 0.907 0.127 -3.000
H 1.282 1.655 -2.174
H 2.297 0.227 -1.894
H -0.932 1.530 -0.919
H -2.189 0.605 0.672
H -1.857 -1.759 1.124
H -1.089 -1.895 -0.319
H 0.690 -0.966 2.421
H 0.045 0.364 3.084

Transition state (Å), 36.1 kcal/mol above it:
C 1.150 0.407 -1.950
N 0.307 -0.129 -0.893
N -0.949 0.504 -0.862
C -1.829 -0.192 -0.161
N -1.822 -1.505 -0.137
N 0.049 0.351 1.368
N 0.562 0.146 2.681
C 0.911 -0.045 0.459
O 2.093 -0.411 0.546
H 0.735 0.140 -2.919
H 1.246 1.496 -1.879
H 2.129 -0.037 -1.820
H -0.916 1.480 -0.575
H -2.664 0.335 0.272
H -2.450 -1.984 0.481
H -0.961 -1.955 -0.414
H 1.568 -0.005 2.599
H 0.421 1.011 3.187

Product (Å), at +35.5 kcal/mol:
C 1.091 0.384 -1.889
N 0.284 -0.155 -0.802
N -0.956 0.483 -0.746
C -1.953 -0.232 -0.304
N -1.886 -1.538 -0.210
N 0.179 0.377 1.461
N 0.800 0.261 2.744
C 0.971 -0.069 0.525
O 2.147 -0.467 0.529
H 0.646 0.119 -2.846
H 1.193 1.472 -1.816
H 2.074 -0.065 -1.791
H -0.965 1.470 -0.507
H -2.871 0.274 -0.051
H -2.644 -2.055 0.190
H -0.972 -1.957 -0.320
H 1.805 0.168 2.600
H 0.636 1.137 3.221

Bond lengths, start to saddle to product (Å; atoms in order): C4-N6 1.48, 2.48, 2.83